Calculated reactions, lowest barriers found (gas phase, no zero-point energy; reactants and products apart; machine-learned potential)

From CC(=O)C1OCC=CCO1
1. C=CCCOC(=O)C(C)=O; Ea = 52.0 ± 0.4 kcal/mol; reaction energy -16.8 ± 0.4 kcal/mol
2. C=C1O[C@H]2CCO[C@@H]1OC2; Ea = 59.0 ± 0.4 kcal/mol; reaction energy -0.4 ± 0.4 kcal/mol
3. C=CC(COC=O)C(C)=O; Ea = 63.0 ± 0.4 kcal/mol; reaction energy -18.6 ± 0.4 kcal/mol
4. C=C/C=C\OC(O)C(C)=O; Ea = 74.2 ± 0.4 kcal/mol; reaction energy -1.0 ± 0.4 kcal/mol
5. CC(O)=C1OCC=CCO1; Ea = 76.2 ± 0.4 kcal/mol; reaction energy 8.3 ± 0.4 kcal/mol
6. C.O=C=C1OCC=CCO1; Ea = 89.4 ± 0.4 kcal/mol; reaction energy 42.5 ± 0.4 kcal/mol

From C[C@H]1C=N[C@](N)(Cl)O1
1. Cc1cnc(N)o1.Cl; Ea = 14.8 ± 0.6 kcal/mol; reaction energy -3.6 ± 0.6 kcal/mol
2. CC1C=NC(=N)O1.Cl; Ea = 14.9 ± 0.6 kcal/mol; reaction energy 8.6 ± 0.6 kcal/mol
3. CC(=O)C/N=C(/N)Cl; Ea = 52.8 ± 0.6 kcal/mol; reaction energy -2.8 ± 0.6 kcal/mol
4. CC(O)/C=N\C(=N)Cl; Ea = 60.0 ± 0.6 kcal/mol; reaction energy 14.6 ± 0.6 kcal/mol

From CC1=C[SiH2]1.N#CSB1SS1
1. CC1=C[SiH2]SB(SC#N)S1; Ea = 20.8 ± 2.1 kcal/mol; reaction energy -87.3 ± 0.8 kcal/mol
2. CC1=CC(SB2SS2)=N[SiH2]1; Ea = 29.3 ± 0.7 kcal/mol; reaction energy -65.6 ± 0.7 kcal/mol
3. C[C@]12[SiH2][C@H]1SB(SC#N)S2; Ea = 30.1 ± 2.1 kcal/mol; reaction energy -51.8 ± 0.7 kcal/mol
4. C=C1[SiH2]C1C(=N)SB1SS1; Ea = 33.0 ± 0.7 kcal/mol; reaction energy -13.3 ± 0.7 kcal/mol

From COCN(O)CC(=O)O
1. COCN1CC(O)(O)O1; Ea = 53.9 ± 0.6 kcal/mol; reaction energy 21.8 ± 0.6 kcal/mol
2. COC/N=C/C(=O)O.O; Ea = 56.3 ± 0.6 kcal/mol; reaction energy -21.0 ± 0.6 kcal/mol
3. CO/C=N/CC(=O)O.O; Ea = 65.4 ± 0.6 kcal/mol; reaction energy -34.3 ± 0.6 kcal/mol
4. C=C(O)O.CO/C=N\O; Ea = 69.8 ± 0.6 kcal/mol; reaction energy 31.1 ± 0.6 kcal/mol
5. COCN(C)O.O=C=O; Ea = 71.5 ± 0.6 kcal/mol; reaction energy -5.3 ± 0.6 kcal/mol
6. COCNC(O)C(=O)O; Ea = 90.5 ± 0.7 kcal/mol; reaction energy -32.9 ± 0.6 kcal/mol
7. CC(=O)O.COCN=O; Ea = 107.9 ± 0.6 kcal/mol; reaction energy 21.8 ± 0.6 kcal/mol

From CNSC1(C(C)=O)CCS1
1. CN1S[C@]2(CCS2)[C@@]1(C)O; Ea = 47.7 ± 0.7 kcal/mol; reaction energy 10.4 ± 0.7 kcal/mol
2. CC(=O)C1([S-])CC[NH+](C)S1; Ea = 59.7 ± 0.7 kcal/mol; reaction energy 10.2 ± 0.7 kcal/mol
3. C=C(O)C1(SNC)CCS1; Ea = 72.5 ± 0.7 kcal/mol; reaction energy 13.4 ± 0.7 kcal/mol

From CCC(=O)B(O)SC
1. CCC1(O)OB1SC; Ea = 37.8 ± 0.6 kcal/mol; reaction energy 27.7 ± 0.6 kcal/mol
2. C=C.CSBO.[C-]#[O+]; Ea = 63.9 ± 0.6 kcal/mol; reaction energy 31.6 ± 0.6 kcal/mol
3. C/C=C(/O)B(O)SC; Ea = 64.5 ± 0.6 kcal/mol; reaction energy 3.6 ± 0.6 kcal/mol
4. C/C=C(\O)B(O)SC; Ea = 68.3 ± 0.6 kcal/mol; reaction energy -0.8 ± 0.6 kcal/mol

From CN(O)CC(C)(N)S
1. CN(O)CC(C)([NH3+])[S-]; Ea = 32.3 ± 0.6 kcal/mol; reaction energy 14.9 ± 0.6 kcal/mol
2. C=NC.CC(N)=S.O; Ea = 56.4 ± 0.6 kcal/mol; reaction energy -13.1 ± 0.6 kcal/mol
3. C=NCC(C)(N)S.O; Ea = 61.3 ± 0.6 kcal/mol; reaction energy -19.0 ± 0.6 kcal/mol
4. CN(O)C(C)(N)CS; Ea = 70.4 ± 0.6 kcal/mol; reaction energy 0.0 ± 0.6 kcal/mol

From CC1SC(Br)=C1N1ON1C
1. CC1SC(Br)=C1/N=[N+](/C)[O-]; Ea = 9.1 ± 2.1 kcal/mol; reaction energy -51.2 ± 0.7 kcal/mol
2. C/C=C(/C(=S)Br)N1ON1C; Ea = 25.7 ± 0.7 kcal/mol; reaction energy 1.8 ± 0.7 kcal/mol
3. C/N=[N+](/[O-])C1=C(Br)SC1C; Ea = 29.1 ± 2.2 kcal/mol; reaction energy -32.6 ± 0.7 kcal/mol

From CC#C/C(=C\Br)OC(O)=S
1. CC#C/C(=C\Br)OC(=O)S; Ea = 29.4 ± 0.7 kcal/mol; reaction energy -5.3 ± 0.7 kcal/mol
2. CC(=C=C=CBr)SC(=O)O; Ea = 32.3 ± 0.7 kcal/mol; reaction energy -8.3 ± 0.7 kcal/mol
3. CC#CC(=O)CBr.O=C=S; Ea = 35.1 ± 0.7 kcal/mol; reaction energy -21.6 ± 0.7 kcal/mol
4. CC#C/C(O)=C\Br.O=C=S; Ea = 40.4 ± 0.7 kcal/mol; reaction energy -12.5 ± 0.7 kcal/mol
5. C/C=C1/O/C1=C/Br.O=C=S; Ea = 53.4 ± 0.7 kcal/mol; reaction energy 8.5 ± 0.7 kcal/mol
6. C/C=c1/oc(=S)o/c1=C/Br; Ea = 55.2 ± 0.7 kcal/mol; reaction energy -18.0 ± 0.7 kcal/mol
7. CC1=C=C2O[C@](O)(S1)[C@@H]2Br; Ea = 62.0 ± 0.7 kcal/mol; reaction energy 46.6 ± 0.7 kcal/mol

From CC(C)(C)C1(C)[CH-][N+]#CC1
1. CC(C)(C)C1(C)C=CN=C1; Ea = 12.3 ± 2.1 kcal/mol; reaction energy -65.5 ± 2.1 kcal/mol
2. C=C=N/C=C(/C)C(C)(C)C; Ea = 19.7 ± 2.2 kcal/mol; reaction energy -41.0 ± 2.2 kcal/mol

From COC1=C(Cl)NC(O)C1
1. CO/C(CC=O)=C(/N)Cl; Ea = 39.8 ± 0.6 kcal/mol; reaction energy 3.8 ± 0.6 kcal/mol
2. COC(CC=O)C(=N)Cl; Ea = 45.6 ± 0.6 kcal/mol; reaction energy -3.4 ± 0.6 kcal/mol
3. COc1cc[nH]c1Cl.O; Ea = 54.1 ± 0.6 kcal/mol; reaction energy -4.2 ± 0.6 kcal/mol
4. COC1=C(Cl)N=CC1.O; Ea = 54.8 ± 0.7 kcal/mol; reaction energy 7.9 ± 0.6 kcal/mol
5. C=C(OC)C(Cl)NC=O; Ea = 61.8 ± 0.6 kcal/mol; reaction energy -12.4 ± 0.6 kcal/mol
6. COC1CC(O)=[NH+][C-]1Cl; Ea = 65.0 ± 0.7 kcal/mol; reaction energy 32.3 ± 0.6 kcal/mol
7. COC1=C(Cl)[NH2+]C(O)[CH-]1; Ea = 67.7 ± 0.7 kcal/mol; reaction energy 39.3 ± 0.7 kcal/mol
8. COC1=C=NC(O)C1.Cl; Ea = 73.0 ± 2.1 kcal/mol; reaction energy 67.2 ± 2.1 kcal/mol
9. CO[C@]1(Cl)C=N[C@H](O)C1; Ea = 77.8 ± 0.6 kcal/mol; reaction energy -9.9 ± 0.7 kcal/mol

From C=COCN(C)PO
1. C=COC[NH+](C)P[O-]; Ea = 38.3 ± 0.6 kcal/mol; reaction energy 19.5 ± 0.6 kcal/mol
2. CC1OCN(C)P1O; Ea = 50.3 ± 2.1 kcal/mol; reaction energy -21.1 ± 0.6 kcal/mol
3. CN1COCCP1O; Ea = 51.1 ± 0.6 kcal/mol; reaction energy -21.5 ± 0.6 kcal/mol
4. CN1COCCOP1; Ea = 69.0 ± 0.6 kcal/mol; reaction energy -3.5 ± 0.6 kcal/mol
5. C#C.CN(CO)PO; Ea = 83.4 ± 0.6 kcal/mol; reaction energy 32.2 ± 0.6 kcal/mol
6. CC1CN(PO)CO1; Ea = 91.9 ± 0.6 kcal/mol; reaction energy -15.2 ± 0.6 kcal/mol